Lowest calculated barriers found (gas phase, electronic energies; reactants and products apart; closed-shell steps only)

Reactant: CC1(F)C=CCCC1
Product: CC1=CCCC=C1.F
Barrier: 55.2 ± 0.6 kcal/mol
Reaction energy: 14.2 ± 0.6 kcal/mol

Reactant: CC1(F)C=CCCC1
Product: CC1=CC=CCC1.F
Barrier: 56.3 ± 0.6 kcal/mol
Reaction energy: 13.5 ± 0.6 kcal/mol

Reactant: CC1(F)C=CCCC1
Product: C.FC1=CC=CCC1
Barrier: 82.6 ± 0.6 kcal/mol
Reaction energy: 22.0 ± 0.6 kcal/mol

Reactant: CC1(F)C=CCCC1
Product: F[C@]12CCCC[C@H]1C2
Barrier: 87.5 ± 2.1 kcal/mol
Reaction energy: 14.0 ± 0.6 kcal/mol

Reactant: CC1(F)C=CCCC1
Product: C[C@]1(F)C[C@H]2CC[C@H]21
Barrier: 88.7 ± 2.1 kcal/mol
Reaction energy: 29.5 ± 0.6 kcal/mol

Reactant: C=CC(S)(S)Br.C=N/N=C(/N)Cl
Product: C=C[C@](S)(Br)S[C@](N)(Cl)/N=N/C
Barrier: 36.9 ± 2.2 kcal/mol
Reaction energy: -2.8 ± 0.8 kcal/mol

Reactant: CO/C(O)=C/P(C)N(C)N=S
Product: COC(=O)C1SNN(C)P1C
Barrier: 10.1 ± 0.8 kcal/mol
Reaction energy: -28.2 ± 0.8 kcal/mol

Reactant: CO/C(O)=C/P(C)N(C)N=S
Product: CN(N=S)P(C)C=C=O.CO
Barrier: 47.7 ± 0.8 kcal/mol
Reaction energy: 14.5 ± 0.8 kcal/mol

Reactant: CO/C(O)=C/P(C)N(C)N=S
Product: C.COC(=O)/C=P/N(C)N=S
Barrier: 48.6 ± 0.8 kcal/mol
Reaction energy: 4.5 ± 0.8 kcal/mol

Reactant: CO/C(O)=C/P(C)N(C)N=S
Product: C/N=N\S.C=P/C=C(\O)OC
Barrier: 52.1 ± 0.8 kcal/mol
Reaction energy: 35.6 ± 0.8 kcal/mol

Reactant: C=C=C(N)OC(=C)C=O
Product: C=C1C/C(=C\[O-])OC1=[NH2+]
Barrier: 23.8 ± 0.7 kcal/mol
Reaction energy: -8.8 ± 2.1 kcal/mol

Reactant: C=C=C(N)OC(=C)C=O
Product: C=C1OC(=N)C(=C)C1O
Barrier: 34.2 ± 0.6 kcal/mol
Reaction energy: -38.1 ± 0.6 kcal/mol

Reactant: C=C=C(N)OC(=C)C=O
Product: C=C=C1NC(O)C(=C)O1
Barrier: 39.0 ± 0.6 kcal/mol
Reaction energy: -8.0 ± 0.6 kcal/mol

Reactant: C=C=C(N)OC(=C)C=O
Product: C=C=COC(=C)C(N)=O
Barrier: 49.5 ± 0.7 kcal/mol
Reaction energy: -19.5 ± 0.6 kcal/mol

Reactant: CPC[C@]1(C)C(=O)CC[C@H]1C
Product: C=PC.CC1=C(O)CCC1C
Barrier: 51.3 ± 0.8 kcal/mol
Reaction energy: 35.0 ± 0.8 kcal/mol

Reactant: CPC[C@]1(C)C(=O)CC[C@H]1C
Product: C=CCC/C(O)=C(/C)CPC
Barrier: 69.6 ± 0.8 kcal/mol
Reaction energy: 29.7 ± 0.8 kcal/mol

Reactant: CPC[C@]1(C)C(=O)CC[C@H]1C
Product: CPC[C@@]1(C)[C@H](C)C[C@H]1C=O
Barrier: 84.9 ± 0.8 kcal/mol
Reaction energy: 25.8 ± 0.8 kcal/mol

Reactant: CPC[C@]1(C)C(=O)CC[C@H]1C
Product: CPC[C@@H](C)[C@H](C)CC=C=O
Barrier: 90.2 ± 0.8 kcal/mol
Reaction energy: 25.7 ± 0.8 kcal/mol

Reactant: CPC[C@]1(C)C(=O)CC[C@H]1C
Product: C=C[C@@H](C)[C@@](C)(C=O)CPC
Barrier: 92.4 ± 0.8 kcal/mol
Reaction energy: 26.8 ± 0.8 kcal/mol

Reactant: CC(CO)C(C)(C)CO
Product: C=C(C)C(C)(C)CO.O
Barrier: 72.3 ± 0.4 kcal/mol
Reaction energy: 10.1 ± 0.4 kcal/mol

Reactant: CC(CO)C(C)(C)CO
Product: C=O.CCC(C)(C)CO
Barrier: 87.6 ± 0.4 kcal/mol
Reaction energy: 19.3 ± 0.4 kcal/mol

Reactant: CC(CO)C(C)(C)CO
Product: C=C(C)C(C)CO.CO
Barrier: 88.5 ± 2.0 kcal/mol
Reaction energy: 24.7 ± 0.4 kcal/mol

Reactant: CC(CO)C(C)(C)CO
Product: C=O.CCC=C(C)C.O
Barrier: 90.3 ± 0.4 kcal/mol
Reaction energy: 29.3 ± 0.4 kcal/mol

Reactant: CC(CO)C(C)(C)CO
Product: CC(C)=C(C)CO.CO
Barrier: 93.2 ± 2.1 kcal/mol
Reaction energy: 25.5 ± 0.4 kcal/mol

Reactant: CC(CO)C(C)(C)CO
Product: CC(C)=CO.CCCO
Barrier: 113.8 ± 0.4 kcal/mol
Reaction energy: 19.5 ± 0.4 kcal/mol

Reactant: C1=C2CCOC12.OC1N=CSN1
Product: OC1=N[C@H]([C@H]2[C@@H]3CCO[C@@H]32)SN1
Barrier: 18.8 ± 0.8 kcal/mol
Reaction energy: -70.4 ± 0.8 kcal/mol

Reactant: C1=C2CCOC12.OC1N=CSN1
Product: OC1=N[C@H]([C@@]23CCO[C@@H]2C3)SN1
Barrier: 19.5 ± 0.9 kcal/mol
Reaction energy: -72.0 ± 0.8 kcal/mol

Reactant: C=C(N)C(=C)C(F)=C=O
Product: C=C(N)C1=C(F)C(=O)C1
Barrier: 18.6 ± 0.6 kcal/mol
Reaction energy: -15.4 ± 0.7 kcal/mol